Retro-[4+2] cycloaddition, calculated (gas phase, no zero-point energy; products apart; closed-shell steps only)

barrier, reaction energy in kJ/mol
- CCC1=C(O)CNCO1 → C=C(O)C(=O)CC.C=N: 159 ± 3, 52 ± 3
- N[C@]1(O[C@@H](S)Cl)CON=CS1 → C=C(N)OC(S)Cl.O=NC=S: 231 ± 9, 196 ± 9
- CC1=CONC(C=O)C1=O → CC(=C=O)C=O.N=CC=O: 153 ± 3, -29 ± 3
- CC1CCSN=C1O → C/C=C(\O)N=S.C=C: 279 ± 9, 250 ± 9
- CC1=C=COCC1O → C#C/C(C)=C/O.C=O: 147 ± 2, 14 ± 1
- BN1N=C=CC(C)=N1 → B/N=N/C#C.CC#N: 185 ± 2, 106 ± 2
- CC1=NCCSN1C → C=N/C(C)=N/C.C=S: 180 ± 3, 160 ± 2
- CC1=C=COCC1O → C#C/C(C)=C\O.C=O: 143 ± 2, 0 ± 1
- FC1=C=CN=CC1 → C#CC(=C)F.C#N: 139 ± 2, -7 ± 2
- CON1COC=CC1C → C/C=C/C=O.C=NOC: 149 ± 3, 54 ± 3
- N[C@H]1N=C=C2C[SiH2]C[C@H]2S1 → N#CC1=CC[SiH2]C1.NC=S: 34 ± 3, -132 ± 3
- CC1=CCC(Cl)SC1=O → C=CC(C)=C=O.S=CCl: 262 ± 3, 219 ± 3